Computed reactions, easiest found (gas phase, electronic energies; relative to separate molecules; products apart, ions in contact; closed-shell steps only)

**C[C@H](CS)[C@@H](C)OP**

| product | reaction energy (kcal/mol) | barrier (kcal/mol) | kind |
|---|---|---|---|
| C=CC(C)CS.OP | +18 ± 1 | 65 ± 1 |  |
| C=C(C)C(C)OP.S | +22 ± 1 | 76 ± 1 | loss of hydrogen sulfide |


**C1=C[C@H]2C[C@@H]1O2.O=C(F)CF**

| product | reaction energy (kcal/mol) | barrier (kcal/mol) | kind |
|---|---|---|---|
| F/C=C(/F)O[C@@H]1C[C@H]2C[C@@H]1O2 | -4 ± 1 | 39 ± 1 | addition |


**C/C(N)=N/O.N=C(O)C#[N+][S-]**

| product | reaction energy (kcal/mol) | barrier (kcal/mol) | kind |
|---|---|---|---|
| CC(N)=[N+]=O.N=C(O)/C=N/[S-] | +22 ± 2 | 33 ± 2 | hydrogen transfer between molecules |


**O=C1O[C@@H]2CC(=S)[C@H]1N2**

| product | reaction energy (kcal/mol) | barrier (kcal/mol) | kind |
|---|---|---|---|
| C=C([S-])C1[NH+]=COC1=O | +45 ± 1 | 51 ± 1 | ring opening |
| O=C1O[C@@H]2C[C@]3(S)[C@H]1N23 | +25 ± 1 | 68 ± 1 |  |
| O=C1O[C@@H]2C=C(S)[C@H]1N2 | +11 ± 1 | 71 ± 1 | [1,3] hydrogen shift |
| O=C1OC2CC(S)=C1N2 | +54 ± 1 | 76 ± 1 | [1,3] hydrogen shift |


**CS[C@@]1(C)N[Si@H]1C**

| product | reaction energy (kcal/mol) | barrier (kcal/mol) | kind |
|---|---|---|---|
| C=C(SC)[SiH](C)N | -28 ± 1 | 40 ± 1 |  |
| C[SiH-]/[NH+]=C(/C)SC | +18 ± 1 | 42 ± 2 | ring opening |
| C=C1N[SiH]1C.CS | +28 ± 1 | 54 ± 1 | loss of methanethiol |
| CC(=S)N[SiH](C)C | -45 ± 1 | 64 ± 1 |  |
| C.CSC1=N[SiH]1C | +13 ± 1 | 98 ± 1 | loss of methane |


**CCC1(Cl)CC=C(C)CO1**

| product | reaction energy (kcal/mol) | barrier (kcal/mol) | kind |
|---|---|---|---|
| CCC1=CC=C(C)CO1.Cl | +17 ± 1 | 31 ± 1 | loss of hydrogen chloride |
| C/C=C1/CC=C(C)CO1.Cl | +23 ± 1 | 34 ± 1 | loss of hydrogen chloride |
| CCC(=O)C/C=C(/C)CCl | +4 ± 1 | 69 ± 1 |  |
| CC/C(Cl)=C/C=C(/C)CO | +15 ± 1 | 80 ± 1 |  |


**CC(C)(C)C(C)(C)CF**

| product | reaction energy (kcal/mol) | barrier (kcal/mol) | kind |
|---|---|---|---|
| CC(C)(C)C1(C)CC1.F | +17 ± 1 | 81 ± 1 | loss of hydrogen fluoride |
| C=C(C)CF.CC(C)C | +21 ± 1 | 107 ± 1 |  |


**ClC(Br)=C1CC1.O=c1nno[nH]1**

| product | reaction energy (kcal/mol) | barrier (kcal/mol) | kind |
|---|---|---|---|
| ClC(Br)C1(Oc2nnon2)CC1 | -34 ± 1 | 24 ± 1 | addition |
| O=C1NON(C(Cl)(Br)C2=CC2)N1 | +22 ± 1 | 53 ± 1 | addition |
| O[C@@]1([C@@](Cl)(Br)C2=CC2)N=NON1 | +12 ± 1 | 53 ± 1 | addition |